Substitution at carbon, calculated barrier and reaction energy (gas phase, electronic energies; relative to the pair in contact; products in contact; closed-shell steps only; ±1.6 kJ/mol)

(barrier, reaction energy; kJ/mol)
- C#CCOC.C=[O+]C → C#CC[O+](C)C.C=O: 81, -3
- C#CC(C)=O.[Cl-] → C#C[C-]=O.CCl: 311, +297
- C#COC.C[O-] → C#C[O-].COC: 13, -187
- C#CS(C)=O.[Cl-] → C#CS[O-].CCl: 131, +74